Loss of ethylene: 15 computed examples (gas phase, no zero-point energy; products apart; closed-shell steps only; ±0.7 kcal/mol)

barrier, reaction energy in kcal/mol
- C=CCCC(C=C)CC → C=C.C=CCCCC=C: 109, +27
- CCC(Br)C(F)(F)F → C=C.FC(F)(F)CBr: 108, +28
- C=CC(N)(CC)C(=S)CCl → C=C.CCC(=N)C(=S)CCl: 104, +17
- C=CC(=O)C(C)(C)CC → C=C.C=CC(O)=C(C)C: 58, +35
- CCC(Br)C=O → C=C.O/C=C/Br: 63, +39
- CCC(O)(N=O)OCCO → C=C.OCCO/C(O)=N/O: 56, +7
- C=C1[C@@H](C)SC[C@]1(C)CC → C=C.CC1=C(C)C(C)SC1: 56, +22
- CCC(Br)c1ccc(OC)cc1 → C=C.COc1ccc(CBr)cc1: 108, +28
- CCC(Br)S(C)(=O)=O → C=C.CS(=O)(O)=CBr: 88, +75
- C=C[C@@H](CC#N)C[C@H](C=C)B(O)O → C=C.C=CC(C/C=C/C#N)B(O)O: 76, +24
- C=NC(C)(OCC)/C(O)=C/C → C=C.C=NC(C)(O)/C(O)=C/C: 67, +16
- CCC(Br)C#N → C=C.N=C=CBr: 73, +55
- CCC/C(=N\C)C(C)(Br)C#N → C=C.C=C(NC)C(C)(Br)C#N: 66, +28
- CCN1CCC(N)OC1 → C=C.NC1CCNCO1: 70, +20
- CCC(C)/C(N)=C(/C)CO → C/C=C(/N)C(C)CO.C=C: 68, +27